Computed reactant, transition state and product (gas phase, no zero-point energy; ±2 kJ/mol)

CC/C(N)=N/C=C/S → CCC(=N)/N=C\CS ([1,5] hydrogen shift)

18
reactant, positions in Å
C 1.5 1.3 1.8
C 1.3 -0.2 1.5
C 0.5 -0.5 0.3
N 1.1 -0.1 -0.9
N -0.7 -0.9 0.4
C -1.5 -1.1 -0.7
C -2.0 -0.2 -1.5
S -2.9 -0.6 -2.9
H 0.5 1.8 1.9
H 2.0 1.4 2.8
H 2.0 1.8 1.0
H 2.3 -0.7 1.4
H 0.8 -0.7 2.4
H 2.1 -0.1 -0.9
H 0.6 -0.3 -1.7
H -1.9 -2.2 -0.8
H -1.7 0.9 -1.4
H -4.0 0.2 -2.7

18
transition state, 136 kJ/mol above the reactant
C 1.8 1.0 2.0
C 1.3 -0.3 1.5
C 0.3 -0.2 0.3
N 0.6 0.4 -0.8
N -0.9 -0.8 0.5
C -1.7 -0.9 -0.5
C -1.6 -0.2 -1.8
S -2.4 -0.9 -3.2
H 1.0 1.7 2.3
H 2.5 0.9 2.8
H 2.3 1.6 1.2
H 2.1 -0.9 1.2
H 0.8 -0.9 2.3
H 1.6 0.5 -0.9
H -0.2 -0.0 -1.7
H -2.4 -1.7 -0.5
H -1.6 0.9 -1.7
H -3.6 -0.3 -3.1

18
product, 19 kJ/mol relative to the reactant
C 2.3 0.3 1.6
C 1.0 -0.4 1.4
C -0.1 0.4 0.7
N 0.0 1.6 0.3
N -1.3 -0.3 0.6
C -1.9 -0.4 -0.5
C -1.4 -0.1 -1.9
S -1.6 -1.4 -3.0
H 2.2 1.2 2.1
H 3.0 -0.3 2.1
H 2.8 0.6 0.6
H 1.1 -1.3 0.8
H 0.6 -0.7 2.4
H 1.0 2.0 0.5
H -0.3 0.2 -1.9
H -2.8 -0.9 -0.5
H -2.0 0.8 -2.2
H -2.9 -1.4 -3.1

Bond lengths, start to saddle to product (Å; atoms in order): N4–H15 1.01, 1.35, 2.54; C7–H15 2.57, 1.34, 1.09